Loss of bromomethane, calculated barrier (gas phase, no zero-point energy; closed-shell steps only; machine-learned potential)

(barrier; kcal/mol)
CCC#CCC(Br)SC>>CBr.CCC#CCC=S  81.5 ± 0.7
CSC(F)(Br)P(C)C>>C/P=C(\F)SC.CBr  83.3 ± 2.1
CO[C@](N)(O)[C@](C)(N)CBr>>CBr.COC(N)(O)C(C)=N  101.7 ± 0.7
CSC(F)(Br)P(C)C>>CBr.CP(C)C(F)=S  77.1 ± 2.1